Computed activation energies (electronic energies, gas phase; closed-shell steps only)

reaction, barrier (eV)
C=C(C)CC(=S)OC>>C=C(C)/C=C(/S)OC  2.58 ± 0.02
C=C(C)CC(=S)OC>>COC1=CC(C)CS1  2.79 ± 0.03
C=C(C)CC(=S)OC>>C=C1CSC(OC)C1  3.05 ± 0.09
C=C(C)CC(=S)OC>>COC(=S)C=C(C)C  3.28 ± 0.02
C=C(C)CC(=S)OC>>C=C(C)CC=S.C=O  3.56 ± 0.02
C=C(C)CC(=S)OC>>COC1CC(C)=CS1  4.20 ± 0.09